Lowest calculated barriers found (electronic energies, gas phase; reactants and products apart; closed-shell steps only; from a machine-learned potential)

C#[N+][O-].COC(=O)C(C)=N
* CO/C=N\OC(=O)C(C)=N, activation energy 38.6 ± 0.7 kcal/mol   ΔE -19.6 ± 0.7 kcal/mol
* COC(=O)C(C)=N.[C-]#[N+]O, activation energy 43.6 ± 0.7 kcal/mol   ΔE 14.7 ± 0.7 kcal/mol  (hydrogen shift, carried by another molecule)
* CC(=[NH2+])C(=O)[O-].[C-]#[N+]OC, activation energy 73.4 ± 0.7 kcal/mol   ΔE 26.7 ± 0.7 kcal/mol

* * *

ClC1C=C1Br.O=C1C=COC1
* O=C1COC[C@H]1[C@]1(Br)C=C1Cl, activation energy 36.8 ± 0.8 kcal/mol   ΔE -14.7 ± 0.8 kcal/mol  (addition)
* O[C@]1([C@H]2C(Cl)=C2Br)C=COC1, activation energy 41.9 ± 0.8 kcal/mol   ΔE -2.7 ± 0.8 kcal/mol  (addition)
* ClC1=C[C@]1(Br)O[C@@H]1C=COC1, activation energy 49.4 ± 0.8 kcal/mol   ΔE 1.5 ± 0.8 kcal/mol  (addition)
* Cl[C@H]1[C@@H]2[C@@H]3C=C(CO3)O[C@@]21Br, activation energy 50.2 ± 0.8 kcal/mol   ΔE 29.1 ± 0.8 kcal/mol  ([4+2] cycloaddition)
* Cl[C@H]1[C@H]2OC3=C[C@H](OC3)[C@@]12Br, activation energy 50.7 ± 0.8 kcal/mol   ΔE 31.8 ± 0.8 kcal/mol  ([4+2] cycloaddition)
* Cl[C@H]1[C@H]2OC3=C[C@@H](OC3)[C@@]12Br, activation energy 51.9 ± 0.8 kcal/mol   ΔE 37.1 ± 0.8 kcal/mol  ([4+2] cycloaddition)
* Cl[C@H]1[C@H]2[C@@H]3C=C(CO3)O[C@]21Br, activation energy 54.5 ± 0.8 kcal/mol   ΔE 37.3 ± 0.8 kcal/mol  ([4+2] cycloaddition)
* Cl[C@H]1[C@H]2[C@H]3C=C(CO3)O[C@]21Br, activation energy 54.7 ± 0.8 kcal/mol   ΔE 32.4 ± 0.8 kcal/mol  ([4+2] cycloaddition)

* * *

C=CCC(C)=N
* C=C/C=C(\C)N, activation energy 62.5 ± 0.4 kcal/mol   ΔE -1.3 ± 0.4 kcal/mol  ([1,3] hydrogen shift)
* C=C/C=C(/C)N, activation energy 64.5 ± 0.4 kcal/mol   ΔE -2.0 ± 0.4 kcal/mol  ([1,3] hydrogen shift)
* C#C.C=C(C)N, activation energy 67.8 ± 0.4 kcal/mol   ΔE 41.2 ± 0.4 kcal/mol  (loss of acetylene)
* C=CCC(=C)N, activation energy 67.9 ± 0.4 kcal/mol   ΔE 3.1 ± 0.4 kcal/mol  ([1,3] hydrogen shift)
* C=C1CCCN1, activation energy 70.7 ± 2.0 kcal/mol   ΔE -7.6 ± 0.4 kcal/mol
* C[C-]1CC=C[NH2+]1, activation energy 72.8 ± 0.4 kcal/mol   ΔE 61.9 ± 0.4 kcal/mol
* CC1=NCCC1, activation energy 87.3 ± 0.5 kcal/mol   ΔE -16.0 ± 0.4 kcal/mol
* CC1=NC(C)C1, activation energy 87.3 ± 0.4 kcal/mol   ΔE 4.6 ± 0.4 kcal/mol
* C=CC.CC#N, activation energy 95.8 ± 0.5 kcal/mol   ΔE 4.8 ± 0.4 kcal/mol  (loss of propene)
* CC1CC(=N)C1, activation energy 97.9 ± 0.4 kcal/mol   ΔE 3.9 ± 0.4 kcal/mol
* C.C=CCC#N, activation energy 99.9 ± 0.5 kcal/mol   ΔE 4.3 ± 0.4 kcal/mol  (loss of methane)

* * *

C#N.N=CCCO
* N=CN/C=C/CO, activation energy 44.1 ± 0.5 kcal/mol   ΔE -11.1 ± 0.5 kcal/mol  (addition)
* N=CCCOC=N, activation energy 54.2 ± 0.5 kcal/mol   ΔE -10.7 ± 0.5 kcal/mol  (addition)
* N=C/N=C\CCO, activation energy 55.7 ± 0.5 kcal/mol   ΔE -4.8 ± 0.5 kcal/mol  (addition)
* C=NN/C=C/CO, activation energy 60.3 ± 0.5 kcal/mol   ΔE 18.1 ± 0.5 kcal/mol  (addition)
* N=CC(=N)CCO, activation energy 97.2 ± 0.6 kcal/mol   ΔE -10.6 ± 0.5 kcal/mol  (addition)

* * *

N=C(CC(=O)O)Cc1ccc(Cl)cc1
* C=C1C=CC(Cl)=CC1.N#CCC(=O)O, activation energy 63.7 ± 1.0 kcal/mol   ΔE 42.4 ± 1.0 kcal/mol
* CC(=N)Cc1ccc(Cl)cc1.O=C=O, activation energy 75.9 ± 1.0 kcal/mol   ΔE -6.2 ± 1.0 kcal/mol  (loss of carbon dioxide)
* N=C(C=C=O)Cc1ccc(Cl)cc1.O, activation energy 76.5 ± 1.0 kcal/mol   ΔE 32.8 ± 1.0 kcal/mol  (loss of water)
* N=C1C=C(O)O[C@H]2C=C(Cl)C=C[C@@H]2C1, activation energy 78.3 ± 1.0 kcal/mol   ΔE 48.6 ± 1.0 kcal/mol

* * *

C=C=C1CNS1.NC1CN=C1Cl
* C=C([NH2+]C1CN=C1Cl)[C-]1CNS1, activation energy 33.2 ± 0.8 kcal/mol   ΔE 25.2 ± 0.8 kcal/mol  (addition)
* C=C[C@]1([C@@]2(Cl)N=C[C@@H]2N)CNS1, activation energy 39.4 ± 0.9 kcal/mol   ΔE -37.0 ± 0.8 kcal/mol  (addition)